Calculated relative energies of isomers, kJ/mol (gas phase, electronic energies; best shapes found; machine-learned potential, ±2 kJ/mol)

isomer,energy
C=C(C)N(C=S)CO,0
CC1(C)OCN1C=S,35
C=C(C)N1COC1S,110
CC1=[N+](CO)C([S-])C1,119